Lowest calculated barriers found (gas phase, no zero-point energy; products apart)

Reactant: CC(=S)P1N=C(C)PC1O
Product: CC(=[SH+])/P=N/C(C)=[PH]=C[O-]
Reaction energy: 18.3 ± 0.7 kcal/mol
Barrier: 30.8 ± 0.7 kcal/mol

Reactant: CC(=S)P1N=C(C)PC1O
Product: CC1=P[C@@H](O)P([C@@H](C)[S-])#[N+]1
Reaction energy: 35.4 ± 2.1 kcal/mol
Barrier: 35.9 ± 2.1 kcal/mol

Reactant: CC(=S)P1N=C(C)PC1O
Product: CC1=NP2[C@@H](O[C@@]2(C)S)P1
Reaction energy: 6.8 ± 0.7 kcal/mol
Barrier: 41.6 ± 0.7 kcal/mol

Reactant: CC(=S)P1N=C(C)PC1O
Product: CC(=S)p1cpc(C)n1.O
Reaction energy: 0.7 ± 0.7 kcal/mol
Barrier: 44.0 ± 0.7 kcal/mol

Reactant: CC(=S)P1N=C(C)PC1O
Product: CC(=S)P1NC(C)=PC1O
Reaction energy: -4.1 ± 0.7 kcal/mol
Barrier: 59.6 ± 0.8 kcal/mol

Reactant: C=C(C)[C@@H](C)[C@@H](O)OCCC
Product: CC=C(C)C.CCCOC=O
Reaction energy: -0.5 ± 0.4 kcal/mol
Barrier: 40.4 ± 0.4 kcal/mol

Reactant: C=C(C)[C@@H](C)[C@@H](O)OCCC
Product: C=C(C)C(C)C=O.CCCO
Reaction energy: 13.6 ± 0.4 kcal/mol
Barrier: 44.9 ± 0.4 kcal/mol

Reactant: C=C(C)[C@@H](C)[C@@H](O)OCCC
Product: C=C(C)/C(C)=C\O.CCCO
Reaction energy: 18.1 ± 0.5 kcal/mol
Barrier: 69.7 ± 0.4 kcal/mol

Reactant: C=C(C)[C@@H](C)[C@@H](O)OCCC
Product: C=C(C)CC.CCCOC=O
Reaction energy: 0.6 ± 0.4 kcal/mol
Barrier: 83.0 ± 0.4 kcal/mol